Isomers by computed energy, kcal/mol (gas phase, no zero-point energy; best shapes found; from a machine-learned potential, ±0.7 kcal/mol)

CC1=[S+]c2[bH-]cnnc2C1 < C=C(C)/[S+]=C(\C#N)[BH-]1C=N1 < C=C(C)SC1=C=NN=CB1 < C=C(C)/[S+]=C1[B-]2=C/1N=NC2
0.0, 17.8, 41.9, 68.2

C/C=C1/C/C(=N/C)C=NC1=O < C=CC1=C(O)N=C/C(=N\C)C1 < C/N=C1/CC2=CCC1N=C2O
0.0, 3.8, 39.2